Computed reactant, transition state and product (gas phase, no zero-point energy; ±2 kJ/mol)

C=C(NC)OC(=O)Cl → C=C=NC.O=C(O)Cl

Reactant (Å):
C -0.186 -1.493 1.507
C -0.053 -0.595 0.542
N 1.133 0.019 0.148
C 1.069 1.470 -0.001
O -1.259 -0.164 -0.098
C -1.287 -0.323 -1.416
O -0.478 -0.857 -2.105
Cl -2.744 0.403 -2.042
H -1.142 -1.944 1.713
H 0.681 -1.769 2.084
H 1.486 -0.417 -0.693
H 0.364 1.808 -0.766
H 2.060 1.831 -0.261
H 0.782 1.912 0.951

Transition state (Å), 102 kJ/mol above it:
C -0.275 -1.221 1.771
C 0.193 -0.557 0.758
N 0.986 0.017 -0.043
C 1.363 1.424 0.126
O -1.650 -0.382 -0.390
C -1.371 -0.455 -1.595
O -0.281 -0.586 -2.166
Cl -2.793 -0.329 -2.696
H -1.339 -1.294 1.919
H 0.423 -1.708 2.436
H 0.805 -0.316 -1.042
H 0.595 2.056 -0.315
H 2.307 1.588 -0.382
H 1.465 1.644 1.184

Product (Å), at +24 kJ/mol:
C 0.059 -1.281 1.944
C 0.481 -0.466 1.015
N 0.822 0.250 0.079
C 1.577 1.485 0.304
O -2.290 -0.384 -0.749
C -1.830 -0.494 -1.841
O -0.575 -0.360 -2.213
Cl -2.819 -0.878 -3.237
H -0.915 -1.125 2.382
H 0.670 -2.110 2.262
H -0.040 -0.144 -1.405
H 1.007 2.316 -0.105
H 2.518 1.417 -0.235
H 1.766 1.652 1.363

Changing bonds at start, saddle and product (Å; atoms numbered as listed): C2-O5 1.43, 2.18, 3.29; N3-H11 1.01, 1.07, 1.76; O7-H11 2.46, 1.59, 0.99